Loss of water: 15 computed examples (gas phase, electronic energies; products apart, ions in contact; closed-shell steps only)

(reaction energy, barrier; kcal/mol)
CN1CC(C(N)O)C1>>CN1CC(=CN)C1.O  18.0 ± 0.6  62.8 ± 0.6
CC[C@@H](C)[C@H](O)[C@H](C)Cl>>CCC(C)/C=C(\C)Cl.O  13.9 ± 0.6  73.7 ± 0.6
CC1=C(F)C(C)CN1O>>CC1=NCC(C)=C1F.O  -32.6 ± 0.6  41.0 ± 0.6
CCNCC(C)O>>C=CCNCC.O  18.4 ± 0.5  73.1 ± 0.5
C[C@@H](F)[C@@H](S)NO>>CC(F)C(=N)S.O  -29.8 ± 0.5  59.1 ± 0.5
C=C=CON(O)C(C)OC>>C=C=CO/N=C(/C)OC.O  -25.5 ± 0.7  57.6 ± 0.7
C=C(SC)[C@@H](Cl)CN[C@@H](C)O>>C=C(SC)C(Cl)C/N=C/C.O  7.8 ± 0.8  57.9 ± 0.8
CCNCC(C)O>>C/C=C/NCC.O  11.4 ± 0.5  76.4 ± 0.5
C=C(N)C1(O)CC1>>C=C(N)C1=CC1.O  35.2 ± 0.5  82.5 ± 0.5
CN(CCCO)/N=C(/N)C=N>>C=CCN(C)/N=C(/N)C=N.O  10.6 ± 0.8  71.4 ± 0.8
OC(=S)CC1COCS1>>O.S=C=CC1COCS1  31.4 ± 0.6  82.9 ± 0.6
NC1(O)CCN(S)O1>>N=C1CCN(S)O1.O  9.6 ± 0.6  50.0 ± 0.6
COC1=CC1NO>>C=[O+]/[C-]=C\C=N.O  6.6 ± 0.5  51.9 ± 0.6
CO[C@@H](C)[C@H](O)CCl>>COC(C)/C=C\Cl.O  16.7 ± 0.6  75.1 ± 0.6
NP([O-])(O)(O)OC(=O)Cc1ccc(C(F)(F)F)cc1>>NP(=O)([O-])OC(=O)Cc1ccc(C(F)(F)F)cc1.O  -36.3 ± 1.4  6.4 ± 1.3